Calculated relative energies of isomers, kcal/mol (gas phase, electronic energies; best shapes found; machine-learned potential, ±0.8 kcal/mol)

CC(=O)NCC(=S)C(C)(C)C < CC1=NCC(S)(C(C)(C)C)O1 < C/C(O)=N/CC(=S)C(C)(C)C < CC(=O)N1CC1(S)C(C)(C)C < C/C(O)=[NH+]/C=C(\[S-])C(C)(C)C < C=C(SOC(C)=N)C(C)(C)C
0.0, 3.1, 13.5, 21.4, 22.3, 29.7